[R]C=[N+](C)[O-] ([1,3] hydrogen shift): computed barriers for 26 substituents R (gas phase, electronic energies; closed-shell steps only; lowest routes found)

R = benzyl: C/[N+]([O-])=C/Cc1ccccc1 → [CH2-]/[N+](O)=C/Cc1ccccc1

| R | barrier (eV) | reaction energy (eV) |
|---|---|---|
| cyclopropyl | 2.34 ± 0.02 | +1.63 ± 0.02 |
| ethyl | 2.37 ± 0.02 | +1.63 ± 0.02 |
| isopropyl | 2.37 ± 0.02 | +1.64 ± 0.02 |
| tert-butyl | 2.38 ± 0.02 | +1.65 ± 0.02 |
| methyl | 2.38 ± 0.02 | +1.65 ± 0.02 |
| benzyl | 2.38 ± 0.03 | +1.64 ± 0.03 |
| phenoxy | 2.39 ± 0.03 | +1.57 ± 0.03 |
| vinyl | 2.40 ± 0.02 | +1.42 ± 0.02 |
| H | 2.40 ± 0.01 | +1.45 ± 0.01 |
| 4-methoxyphenyl | 2.41 ± 0.04 | +1.65 ± 0.04 |
| isopropenyl | 2.41 ± 0.02 | +1.48 ± 0.02 |
| trimethylsilyl | 2.42 ± 0.03 | +1.47 ± 0.02 |
| propargyl | 2.42 ± 0.02 | +1.63 ± 0.02 |
| fluoromethyl | 2.43 ± 0.02 | +1.48 ± 0.02 |
| methoxymethyl | 2.43 ± 0.02 | +1.57 ± 0.02 |
| dimethylphosphino | 2.44 ± 0.02 | +1.33 ± 0.02 |
| 4-chlorophenyl | 2.44 ± 0.03 | +1.52 ± 0.03 |
| trifluoromethoxy | 2.44 ± 0.03 | +1.41 ± 0.03 |
| difluoromethyl | 2.46 ± 0.02 | +1.44 ± 0.02 |
| 4-cyanophenyl | 2.47 ± 0.04 | +1.45 ± 0.04 |
| silyl | 2.48 ± 0.02 | +1.43 ± 0.02 |
| cyanomethyl | 2.48 ± 0.02 | +1.58 ± 0.02 |
| trifluoromethyl | 2.51 ± 0.02 | +1.33 ± 0.02 |
| 2-hydroxyethyl | 2.52 ± 0.02 | +1.58 ± 0.02 |
| mercapto | 2.55 ± 0.02 | +1.75 ± 0.02 |
| carboxymethyl | 2.63 ± 0.02 | +1.58 ± 0.02 |